Calculated reactions, lowest barriers found (electronic energies, gas phase; reactants and products apart; closed-shell steps only; machine-learned potential)

Reactions of C=C(Cl)C(O)Br.O=C1C2=C1C2
→ C=C(Cl)[C@@H](Br)O[C@]12C[C@H]1C2=O: activation energy 30 ± 1 kcal/mol, ΔE = -50 ± 1 kcal/mol  (addition)
→ C=C(Cl)[C@@H](Br)O[C@]12CC1=C2O: activation energy 31 ± 1 kcal/mol, ΔE = -15 ± 1 kcal/mol  (addition)
→ C=C(Cl)[C@@H](Br)O[C@@]12C[C@@H]1C2=O: activation energy 35 ± 1 kcal/mol, ΔE = -51 ± 1 kcal/mol  (addition)


Reactions of C1=CCC=C1.O=CCl
→ Cl[C@@H]1O[C@@H]2C=C[C@H]1C2: activation energy 21 ± 1 kcal/mol, ΔE = -6 ± 1 kcal/mol  ([4+2] cycloaddition)
→ O=C[C@@H]1CC=C[C@@H]1Cl: activation energy 28 ± 1 kcal/mol, ΔE = -15 ± 1 kcal/mol
→ O=C[C@@H]1C=C[C@H](Cl)C1: activation energy 31 ± 1 kcal/mol, ΔE = -16 ± 1 kcal/mol
→ O=C(Cl)C1C=CCC1: activation energy 31 ± 1 kcal/mol, ΔE = -27 ± 1 kcal/mol  (addition)
→ OC(Cl)C1C=CC=C1: activation energy 32 ± 1 kcal/mol, ΔE = -12 ± 1 kcal/mol  (addition)
→ ClCOC1C=CC=C1: activation energy 48 ± 1 kcal/mol, ΔE = +3 ± 1 kcal/mol  (addition)


Reactions of CO/C=C(/C)OCl
→ COC(Cl)C(C)=O: activation energy 7 ± 2 kcal/mol, ΔE = -57 ± 1 kcal/mol  ([1,3] shift of a group)


Reactions of CCO.N#Cc1ccc(C=O)cc1
→ CCOC(O)c1ccc(C#N)cc1: activation energy 33 ± 1 kcal/mol, ΔE = -12 ± 1 kcal/mol  (addition)


Reactions of C=C/C=C\OC.C=O
→ COC1C=CCCO1: activation energy 20 ± 1 kcal/mol, ΔE = -34 ± 1 kcal/mol  ([4+2] cycloaddition)


Reactions of C=C(C)C1(/C=C/N)CC1
→ C=CC(/C=C/N)=C(C)C: activation energy 57 ± 2 kcal/mol, ΔE = -9 ± 1 kcal/mol


Reactions of C1=C2CN2OCCC1
→ O=CCCCC1=NC1: activation energy 36 ± 1 kcal/mol, ΔE = -40 ± 1 kcal/mol
→ C1COC(C2=NC2)C1: activation energy 36 ± 2 kcal/mol, ΔE = -37 ± 1 kcal/mol  ([1,3] shift of a group)
→ C=NC1=CCCCO1: activation energy 60 ± 2 kcal/mol, ΔE = -63 ± 1 kcal/mol
→ C=CON1CC1C=C: activation energy 68 ± 1 kcal/mol, ΔE = +3 ± 1 kcal/mol
→ C=CC/C=C1/CN1O: activation energy 74 ± 1 kcal/mol, ΔE = +9 ± 1 kcal/mol


Reactions of N=C1CC(O)O1.OC12CN1[SiH2]2
→ N[C@@]1(N2CC(=O)[SiH2]2)C[C@@H](O)O1: activation energy 2 ± 1 kcal/mol, ΔE = -56 ± 1 kcal/mol
→ N=CO[C@@H](O)CO[C@]12CN1[SiH2]2: activation energy 89 ± 1 kcal/mol, ΔE = -8 ± 1 kcal/mol


Reactions of CC1=C(C(C)F)CCS1
→ C=CC1=C(C)SCC1.F: activation energy 54 ± 1 kcal/mol, ΔE = +11 ± 1 kcal/mol  (loss of hydrogen fluoride)
→ C=C1SCC/C1=C/C.F: activation energy 58 ± 1 kcal/mol, ΔE = +16 ± 1 kcal/mol  (loss of hydrogen fluoride)
→ C/C=C(\C(C)=S)C(C)F: activation energy 76 ± 1 kcal/mol, ΔE = +18 ± 1 kcal/mol
→ C=C[C@@H](C(C)=S)[C@@H](C)F: activation energy 81 ± 1 kcal/mol, ΔE = +21 ± 1 kcal/mol
→ C=C[C@@H](C(C)=S)[C@H](C)F: activation energy 81 ± 1 kcal/mol, ΔE = +20 ± 1 kcal/mol


Reactions of CC#CO[C@@](C)(F)[C@@](C)(S)Cl
→ C=C(F)C(C)(S)Cl.CC=C=O: activation energy 41 ± 1 kcal/mol, ΔE = -4 ± 1 kcal/mol
→ C[C@@H]1[C]O[C@@](C)(F)[C@](C)(Cl)S1: activation energy 42 ± 1 kcal/mol, ΔE = +8 ± 1 kcal/mol
→ CC#COC(C)(F)C(C)=S.Cl: activation energy 50 ± 1 kcal/mol, ΔE = +14 ± 1 kcal/mol  (loss of hydrogen chloride)
→ C/C(F)=C(/C)Cl.CC(S)=C=O: activation energy 54 ± 2 kcal/mol, ΔE = -10 ± 1 kcal/mol
→ C=C(OC#CC)C(C)(S)Cl.F: activation energy 59 ± 1 kcal/mol, ΔE = +21 ± 1 kcal/mol  (loss of hydrogen fluoride)


Reactions of C[C@@H](CN)[C@@]1(F)CCO1
→ C/C(CN)=C1/CCO1.F: activation energy 52 ± 1 kcal/mol, ΔE = +20 ± 1 kcal/mol  (loss of hydrogen fluoride)
→ C=C.CC(CN)C(=O)F: activation energy 59 ± 1 kcal/mol, ΔE = -2 ± 1 kcal/mol  (retro-[2+2] cycloaddition)
→ C[C-](C[NH3+])C1(F)CCO1: activation energy 64 ± 1 kcal/mol, ΔE = +59 ± 1 kcal/mol  ([1,3] hydrogen shift)
→ CC(CN)/C(F)=C\CO: activation energy 93 ± 1 kcal/mol, ΔE = +3 ± 1 kcal/mol
→ C=N.CCC1(F)CCO1: activation energy 105 ± 1 kcal/mol, ΔE = +22 ± 1 kcal/mol


Reactions of FC(F)(F)c1ccco1.c1cc[nH]c1
→ FC(F)(F)C1=C[C@@H]2[C@H](O1)[C@@H]1C=C[C@H]2N1: activation energy 35 ± 1 kcal/mol, ΔE = +9 ± 1 kcal/mol  ([4+2] cycloaddition)
→ FC(F)(F)[C@@H]1OC=C[C@H]1[C@H]1C=CN=C1: activation energy 53 ± 1 kcal/mol, ΔE = +8 ± 1 kcal/mol  (addition)
→ FC(F)(F)C1=C[C@@H]([C@@H]2C=CN=C2)CO1: activation energy 55 ± 1 kcal/mol, ΔE = +11 ± 1 kcal/mol  (addition)
→ FC(F)(F)[C@@]1([C@@H]2C=CN=C2)CC=CO1: activation energy 58 ± 1 kcal/mol, ΔE = +6 ± 1 kcal/mol  (addition)
→ FC(F)(F)[C@@H]1OC=C[C@H]1[C@H]1C=C=CN1: activation energy 97 ± 1 kcal/mol, ΔE = +61 ± 1 kcal/mol  (addition)
→ FC(F)(F)C1=C[C@@H]([C@@H]2C=C=CN2)CO1: activation energy 98 ± 1 kcal/mol, ΔE = +63 ± 1 kcal/mol  (addition)